Partners for CC(=O)C1=CC(=O)OC1=O: lowest calculated barriers found (gas phase, no zero-point energy; relative to separate molecules; ±3 kJ/mol)

- isoprene → CC(=O)[C@]12CC(C)=CC[C@H]1C(=O)OC2=O (barrier 36 kJ/mol, reaction energy -188 kJ/mol)
- hydroxylamine → CC(=O)/C(=C/C(=O)O)C(=O)NO (barrier 80 kJ/mol, reaction energy -63 kJ/mol)
- hydrogen fluoride → C/C(O)=C1\C(=O)OC(=O)C1F (barrier 96 kJ/mol, reaction energy -17 kJ/mol)
- methanethiol → CS[C@H]1C(=O)OC(=O)[C@@H]1C(C)=O (barrier 120 kJ/mol, reaction energy -93 kJ/mol)
- trimethylamine → C/C(O)=C1\C(=O)OC(=O)C1CN(C)C (barrier 132 kJ/mol, reaction energy -127 kJ/mol)
- silane → CC(O[SiH3])C1=CC(=O)OC1=O (barrier 149 kJ/mol, reaction energy -172 kJ/mol)